Calculated reactions, lowest barriers found (electronic energies, gas phase; reactants and products apart; closed-shell steps only; from a machine-learned potential)

Reactions of CN(C(=O)F)C(O)Cl

| product | barrier (kcal/mol) | reaction energy (kcal/mol) |
|---|---|---|
| CN(C=O)C(=O)F.Cl | 22 ± 1 | 0 ± 1 |
| CN=C=O.F.O=CCl | 44 ± 1 | +26 ± 1 |
| CNC(=O)F.O=CCl | 54 ± 1 | +8 ± 1 |
| C/N=C(\O)F.O=CCl | 55 ± 1 | +30 ± 1 |
| CN1[C@H](Cl)O[C@]1(O)F | 72 ± 1 | +25 ± 1 |
| CO/C(F)=N/C(O)Cl | 83 ± 1 | +23 ± 1 |


Reactions of CCCCOCC(O)(Cl)CC

| product | barrier (kcal/mol) | reaction energy (kcal/mol) |
|---|---|---|
| CCCCOCC(=O)CC.Cl | 32 ± 1 | +12 ± 1 |
| CC.CCCCOCC(=O)Cl | 90 ± 1 | +12 ± 1 |
| CCC(O)(Cl)C=O.CCCC | 91 ± 2 | +5 ± 1 |


Reactions of CC(F)C#CF.OCC(O)(S)Cl

| product | barrier (kcal/mol) | reaction energy (kcal/mol) |
|---|---|---|
| C[C@H](F)/C=C(\F)O[C@@](S)(Cl)CO | 44 ± 1 | -45 ± 1 |
| CC(F)(S)/C=C/F.O=C(Cl)CO | 54 ± 1 | -49 ± 1 |


Reactions of CC[C@H](C)C[C@@H](C)CO

| product | barrier (kcal/mol) | reaction energy (kcal/mol) |
|---|---|---|
| C=C(C)CC(C)CC.O | 73 ± 1 | +8 ± 1 |


Reactions of COC1C[NH+]1[B-](F)(F)F

| product | barrier (kcal/mol) | reaction energy (kcal/mol) |
|---|---|---|
| COC(CF)NB(F)F | 58 ± 1 | +9 ± 1 |
| CO/C(C)=[NH+]\[B-](F)(F)F | 68 ± 2 | -27 ± 1 |
| F[B-](F)(F)[NH2+]CC1CO1 | 72 ± 1 | -8 ± 1 |
| COC1[CH-][NH+]1B(F)F.F | 88 ± 1 | +93 ± 1 |


Reactions of CCC(N=C=O)N1ON1C

| product | barrier (kcal/mol) | reaction energy (kcal/mol) |
|---|---|---|
| CCC(N=C=O)/[N+]([O-])=N\C | 29 ± 2 | -34 ± 1 |
| CCC(N=C=O)/[N+]([O-])=N/C | 29 ± 2 | -46 ± 1 |
| C/C=C/N1ON1C.N#CO | 65 ± 1 | +44 ± 1 |


Reactions of C=NN(C)SN.N=COCBr

| product | barrier (kcal/mol) | reaction energy (kcal/mol) |
|---|---|---|
| C=NN(C)SNC(N)OCBr | 47 ± 1 | -11 ± 1 |
| CN(NC/N=C/OCBr)SN | 48 ± 1 | -12 ± 1 |
| CN(SN)N(CBr)COC=N | 75 ± 1 | -16 ± 1 |


Reactions of N=C(CCl)N(O)[SiH3]

| product | barrier (kcal/mol) | reaction energy (kcal/mol) |
|---|---|---|
| N/C(=C/Cl)N(O)[SiH3] | 61 ± 1 | +14 ± 1 |
| N=C(CCl)N=[SiH2].O | 74 ± 1 | -7 ± 1 |
| CC(=N)N(O)[SiH2]Cl | 80 ± 1 | -41 ± 1 |
| N=C=N[SiH3].OCCl | 87 ± 2 | -23 ± 1 |